Easiest reactions found, calculated (gas phase, no zero-point energy; reactants and products apart; ±0.5 kcal/mol)

Start: CC#C/C=N/C.[SiH4]
→ CC=C=CN(C)[SiH3]: ΔE -36 kcal/mol, barrier 29 kcal/mol  (addition)
→ CNC=C=C(C)[SiH3]: ΔE -26 kcal/mol, barrier 42 kcal/mol  (addition)

Start: C=NCC.[SiH4]
→ CCN(C)[SiH3]: ΔE -36 kcal/mol, barrier 47 kcal/mol  (addition)
→ CCNC[SiH3]: ΔE -23 kcal/mol, barrier 49 kcal/mol  (addition)

Start: C/C=N/C.[SiH4]
→ CCN(C)[SiH3]: ΔE -32 kcal/mol, barrier 48 kcal/mol  (addition)
→ C/C=N/C[SiH3].[H][H]: ΔE 10 kcal/mol, barrier 80 kcal/mol
→ C/N=C(/C)[SiH3].[H][H]: ΔE 11 kcal/mol, barrier 81 kcal/mol